Lowest calculated barriers found (gas phase, electronic energies; products apart; from a machine-learned potential)

N[C@@]12CS[C@@H]1S2

| product | barrier (kJ/mol) | reaction energy (kJ/mol) |
|---|---|---|
| NC1(C=S)CS1 | 77 ± 2 | -24 ± 2 |
| NC1=CSC1S | 184 ± 2 | -5 ± 2 |
| C=[S+]/C=C(/N)[S-] | 218 ± 9 | 38 ± 2 |

* * *

CC(S)NCC(=O)F

| product | barrier (kJ/mol) | reaction energy (kJ/mol) |
|---|---|---|
| CC([S-])[NH2+]CC(=O)F | 142 ± 2 | 97 ± 2 |
| C/C=N/CC(=O)F.S | 173 ± 2 | 65 ± 2 |
| C[C@@H]1NC[C@](O)(F)S1 | 196 ± 2 | 0 ± 2 |
| CC(S)N/C=C(/O)F | 339 ± 2 | 102 ± 2 |
| C.O=C(F)CNC=S | 356 ± 9 | 11 ± 2 |